Loss of hydrogen sulfide: 12 computed examples (gas phase, electronic energies; products apart; closed-shell steps only)

barrier, reaction energy in kcal/mol
COCN(S)C(C)C | CO/C=N/C(C)C.S | 62.8 ± 2.1 | -7.8 ± 0.6
CCOC[C@H]1C[C@]1(N)S | CCOCC1CC1=N.S | 57.5 ± 0.6 | 30.9 ± 0.6
C=C(C)[C@](C)(N)[C@](C)(O)S | C=C(C)C(C)(N)C(C)=O.S | 45.9 ± 0.7 | 6.1 ± 0.7
C[C@H](S)[C@@](C)(CO)[C@H](N)S | C=C[C@@](C)(CO)[C@H](N)S.S | 69.0 ± 0.7 | 18.1 ± 0.7
COC(C)([SiH3])CCS | C=CC(C)([SiH3])OC.S | 70.6 ± 0.6 | 20.9 ± 0.6
C/C=N/[C@H](C)[C@@H](C)S | C=CC(C)/N=C/C.S | 72.7 ± 0.6 | 23.6 ± 0.6
P/N=C/CS | C=CN=P.S | 66.5 ± 0.4 | 21.9 ± 0.3
C=C(N)CSCPS | C=C(N)CSC=P.S | 69.7 ± 0.6 | 33.5 ± 0.6
C[C@H](S)[C@@](C)(F)[C@@H](C=O)CBr | C=C[C@@](C)(F)[C@@H](C=O)CBr.S | 73.9 ± 0.8 | 21.2 ± 0.8
N[C@H]1C[C@H](CSCCCS)O1 | C=CCSC[C@H]1C[C@H](N)O1.S | 81.0 ± 0.8 | 21.4 ± 0.8
CSC(Br)(C#N)CCS | C=CC(Br)(C#N)SC.S | 75.5 ± 0.7 | 22.0 ± 0.6
CO/C(CS)=C(\C)O | C=C(OC)C(C)=O.S | 32.9 ± 0.6 | 3.9 ± 0.6